Retro-[2+2] cycloaddition: 12 computed examples (gas phase, no zero-point energy; products apart; closed-shell steps only; ±0.6 kcal/mol)

reaction energy in kcal/mol
CC[Si]1(O)OOC1=S | CC[Si](=O)O.O=C=S | -69
COCC1NCO1 | C=O.COCC=N | +3
COCC1NCO1 | C=N.COCC=O | +2
CC[C@H](ON)O[C@H]1CN(C)N1 | C=NC.CCC(ON)OC=N | -14
CCC1(O)CCC1=O | C=C(O)CC.C=C=O | +21
CN(N)C[C@]1(O)C[C@@H](P)O1 | C=C(O)CN(C)N.O=CP | +14
CN1SC(=O)C12NN2 | CN=C1NN1.O=C=S | -15
CN[C@H]1C[C@H](Br)O1 | C=CBr.CNC=O | -2
CN(N)C[C@]1(O)C[C@@H](P)O1 | C=CP.CN(N)CC(=O)O | -6
C=C=N[C@]1(C)C[C@H](C)O1 | C=C=NC(=C)C.CC=O | +12
O=C=C(Cl)C1CCO1 | C=C.O=C=C(Cl)C=O | +4
O=CCC1CCO1 | C=CCC=O.C=O | +13